Reactions found by calculation (gas phase, no zero-point energy; products apart)

FC/[CH:1]=C/[O:2][CH:3](C=[CH2:4])C(F)(F)F → FC[CH:1](C=[O:2])[CH2:4]/C=[CH:3]/C(F)(F)F ([3,3] sigmatropic shift): broken O2-C3; formed C1-C4; Ea = 129 ± 4 kJ/mol   reaction energy -84 ± 4 kJ/mol

C=CC(O/C=[CH:1]/[CH2:2][F:3])C(F)(F)F → C=CC(OC=[C:1]=[CH2:2])C(F)(F)F.[FH:3] (loss of hydrogen fluoride): broken C1-H4, C2-F3; formed F3-H4; Ea = 316 ± 4 kJ/mol   reaction energy 119 ± 4 kJ/mol

FC/[CH:1]=[CH:2]/OC(C(F)(F)F)[CH:3]=[CH2:4] → FC[C@@H:1]1[C@H:2]2O[C@@H](C(F)(F)F)[C@H:3]2[CH2:4]1 (rearrangement): formed C1-C4, C2-C3; Ea = 328 ± 4 kJ/mol   reaction energy 13 ± 4 kJ/mol

C=C[CH:1](O/C=C/CF)[C:2](F)(F)[F:3] → C=C[C:1](O/C=C/CF)=[C:2](F)F.[FH:3] (loss of hydrogen fluoride): broken C1-H4, C2-F3; formed F3-H4; Ea = 334 ± 4 kJ/mol   reaction energy 114 ± 4 kJ/mol

O/[CH:1]=C/[O:2][CH:3]([SiH3])C=[CH2:4] → O[CH:1](C=[O:2])[CH2:4]/C=[CH:3]/[SiH3] ([3,3] sigmatropic shift): broken O2-C3; formed C1-C4; Ea = 113 ± 2 kJ/mol   reaction energy -111 ± 2 kJ/mol

C=C[CH:2]([SiH3])O/C=[CH:1]/O → C=C[C-:2]([SiH3])/[O+]=C\[CH2:1]O ([1,4] hydrogen shift): broken C2-H3; formed C1-H3; Ea = 214 ± 2 kJ/mol   reaction energy 147 ± 9 kJ/mol

C=CC(O/[CH:2]=[CH:1]/O)[SiH3:3] → C=C[C@H]1O[C@H:2]([CH2:1]O)[SiH2:3]1 (rearrangement): broken Si3-H4; formed C1-H4, C2-Si3; Ea = 251 ± 2 kJ/mol   reaction energy -27 ± 2 kJ/mol